Computed reactions, easiest found (gas phase, electronic energies; products apart; closed-shell steps only)

reaction, barrier, reaction energy (kcal/mol)
C[C@H](N)[C@@](Br)(/C=C/N)ON >> CC=N.N.N/C=C/C(=O)Br  44.5 ± 2.1  -24.5 ± 0.7
C[C@H](N)[C@@](Br)(/C=C/N)ON >> CC(N)/C(Br)=C\CN.N=O  58.1 ± 0.7  36.4 ± 2.1
C[C@H](N)[C@@](Br)(/C=C/N)ON >> C[C@H](N)[C@@](Br)(CC=N)ON  67.9 ± 0.7  2.7 ± 0.7
C[C@H](N)[C@@](Br)(/C=C/N)ON >> CC(N)C(Br)=C=CN.NO  77.6 ± 0.7  34.4 ± 0.7
O=C(F)C(F)(Br)C[SiH3] >> C=C(Br)C(=O)F.F[SiH3]  40.1 ± 0.6  -20.7 ± 0.6
O=C(F)C(F)(Br)C[SiH3] >> O=CC(F)(Br)C[SiH2]F  45.1 ± 0.6  -37.4 ± 0.6
O=C(F)C(F)(Br)C[SiH3] >> F[C@H]1O[SiH2]C[C@]1(F)Br  49.8 ± 0.6  -30.8 ± 0.6
O=C(F)C(F)(Br)C[SiH3] >> Br.O=C(F)/C(F)=C/[SiH3]  53.0 ± 0.6  15.2 ± 0.6
O=C(F)C(F)(Br)C[SiH3] >> F.O=C(F)/C(Br)=C\[SiH3]  63.0 ± 0.6  10.7 ± 0.6
O=C(F)C(F)(Br)C[SiH3] >> O=C(F)C(F)([SiH3])CBr  63.5 ± 0.6  3.0 ± 0.6
O=C(F)C(F)(Br)C[SiH3] >> F.O=C1[SiH2]CC1(F)Br  75.7 ± 0.6  25.0 ± 0.6